Easiest reactions found, calculated (electronic energies, gas phase; products apart; machine-learned potential, ±0.03 eV)

Start: N#CC(CC(N)=O)C(F)F

| product | barrier (eV) | reaction energy (eV) |
|---|---|---|
| N#CC(CC(=N)O)C(F)F | 2.09 | 0.60 |
| N#CC(/C=C(/N)O)C(F)F | 2.92 | 1.01 |
| F.N#C/C(=C/F)CC(N)=O | 3.00 | 0.88 |
| F.N#C/C(=C\F)CC(N)=O | 3.07 | 0.87 |
| N=C1NC(=O)CC1C(F)F | 3.42 | -0.32 |
| N=C1CC(C(F)F)C(=N)O1 | 3.65 | 0.45 |
| CC(C#N)C(F)F.N=C=O | 3.81 | 0.67 |